Isomers, calculated energies in kcal/mol (gas phase, no zero-point energy; best shapes found)

| isomer | energy |
|---|---|
| O=CNC(Oc1ccccc1)C(=O)O | 0.0 |
| OC1(O)OC=NC1Oc1ccccc1 | 15.9 ± 1.0 |
| O=CN1[C@@H]2CC=CC=C2O[C@@H]1C(=O)O | 23.3 ± 1.0 |
| O=CN1[C@@H](C(=O)O)O[C@@H]2C=CC=C[C@H]21 | 33.2 ± 1.0 |
| O=CN/C=C(\O)OC1C=CC=CC1=O | 43.1 ± 1.0 |
| O=C(O)[C@@H]1N=CO[C@@H]2C=CC=C[C@H]2O1 | 48.3 ± 1.0 |

| isomer | energy |
|---|---|
| NC1C=NNC1 | 0.0 |
| CN/N=C\C=N | 10.1 ± 0.4 |
| C1NN[C@@H]2N[C@H]12 | 24.6 ± 0.4 |
| [C-]#[N+]NCCN | 29.7 ± 0.4 |
| C=[NH+][N-]/C=C\N | 32.0 ± 0.4 |
| NC1[C]NNC1 | 37.3 ± 0.4 |
| NC1=C[N-][NH2+]C1 | 40.5 ± 0.4 |

| isomer | energy |
|---|---|
| CNC(C(=O)O)C(C)C | 0.0 |
| CNC(=C(O)O)C(C)C | 23.5 ± 0.6 |
| CNC1C(C)(C)C1(O)O | 35.9 ± 0.6 |

| isomer | energy |
|---|---|
| CC[C@@]1(C)C[C@@H](C)CS1 | 0.0 |
| CS[C@@]1(C)CC[C@H](C)C1 | 4.9 ± 0.6 |
| C/C=C/C(C)(CC)SC | 19.1 ± 0.6 |